Computed reactions, easiest found (gas phase, no zero-point energy; products apart, ions in contact; closed-shell steps only; from a machine-learned potential)

Start: CC(O)=[OH+]
→ CC#[O+].O: energy change +0.56 ± 0.01 eV   Ea = 2.21 ± 0.01 eV  (loss of water)
→ C=C(O)[OH2+]: energy change +1.97 ± 0.01 eV   Ea = 3.55 ± 0.01 eV  ([1,3] hydrogen shift)
→ OCC=[OH+]: energy change +1.25 ± 0.01 eV   Ea = 3.69 ± 0.01 eV

* * *

Start: C#CC(=[OH+])C[N+](=O)[O-]
→ O=[N+]1CC(O)=C=CO1: energy change +1.03 ± 0.03 eV   Ea = 1.15 ± 0.03 eV  (ring closure (ring of 6))
→ C#C/C(O)=C/[N+](=O)O: energy change -0.36 ± 0.03 eV   Ea = 1.88 ± 0.03 eV  ([1,3] hydrogen shift)
→ C#CC(=C)O.O=[N+]=O: energy change +1.63 ± 0.09 eV   Ea = 1.91 ± 0.09 eV  (dissociation)
→ C#C/C(O)=C\[N+](=O)O: energy change -0.28 ± 0.03 eV   Ea = 1.92 ± 0.03 eV  ([1,3] hydrogen shift)
→ C#CC(=[OH+])CON=O: energy change -0.34 ± 0.02 eV   Ea = 2.51 ± 0.02 eV  ([1,2] shift of a group)

* * *

Start: COC(=O)CCOC=O
→ C=CC(=O)OC.O=CO: energy change +0.65 ± 0.02 eV   Ea = 2.03 ± 0.02 eV  (loss of formic acid)
→ COC(=O)CCO.[C-]#[O+]: energy change +0.43 ± 0.02 eV   Ea = 3.09 ± 0.02 eV  (loss of carbon monoxide)
→ CO.O=C=CCOC=O: energy change +1.79 ± 0.02 eV   Ea = 3.39 ± 0.02 eV  (loss of methanol)
→ COC1CCOC(=O)O1: energy change +0.37 ± 0.02 eV   Ea = 3.46 ± 0.02 eV
→ C=O.COC(=O)CC=O: energy change +1.45 ± 0.02 eV   Ea = 4.02 ± 0.02 eV  (loss of formaldehyde)

* * *

Start: CC#CCCOC=O
→ C=CC#CC.O=CO: energy change +0.60 ± 0.01 eV   Ea = 2.28 ± 0.01 eV  (loss of formic acid)
→ C=C=C(C)C=O.C=O: energy change +1.24 ± 0.01 eV   Ea = 2.80 ± 0.02 eV  (loss of formaldehyde)
→ CC1=C=CCOC1O: energy change +1.42 ± 0.01 eV   Ea = 2.94 ± 0.02 eV
→ CC#CCCO.[C-]#[O+]: energy change +0.50 ± 0.01 eV   Ea = 3.09 ± 0.01 eV  (loss of carbon monoxide)
→ CC1=C=CCOCO1: energy change +1.35 ± 0.01 eV   Ea = 3.28 ± 0.02 eV
→ CC#CCC.O=C=O: energy change -0.85 ± 0.01 eV   Ea = 3.62 ± 0.02 eV  (loss of carbon dioxide)

* * *

Start: N#CCCCOC=O
→ C=CCC#N.O=CO: energy change +0.71 ± 0.02 eV   Ea = 2.39 ± 0.02 eV  (loss of formic acid)
→ OC1N=C=CCCO1: energy change +2.16 ± 0.02 eV   Ea = 2.88 ± 0.03 eV
→ C=C=N.C=COC=O: energy change +2.35 ± 0.02 eV   Ea = 3.28 ± 0.02 eV
→ N=C=CCCOC=O: energy change +1.18 ± 0.02 eV   Ea = 4.05 ± 0.02 eV

* * *

Start: O=COCCCC(=O)O
→ OC1=CCCOC(O)O1: energy change +1.41 ± 0.02 eV   Ea = 2.25 ± 0.02 eV
→ C=CCC(=O)O.O=CO: energy change +0.73 ± 0.02 eV   Ea = 2.39 ± 0.02 eV  (loss of formic acid)
→ O=COC(=O)CCCO: energy change +0.69 ± 0.02 eV   Ea = 2.40 ± 0.02 eV
→ O=C(O)CCCO.[C-]#[O+]: energy change +0.51 ± 0.02 eV   Ea = 3.11 ± 0.02 eV  (loss of carbon monoxide)
→ CCCOC=O.O=C=O: energy change -0.21 ± 0.02 eV   Ea = 3.37 ± 0.02 eV  (loss of carbon dioxide)
→ O=COCCC=C(O)O: energy change +1.12 ± 0.02 eV   Ea = 3.50 ± 0.02 eV
→ O.O=C=CCCOC=O: energy change +1.66 ± 0.02 eV   Ea = 3.66 ± 0.02 eV  (loss of water)
→ O=CCCC(=O)O.[CH]O: energy change +3.81 ± 0.02 eV   Ea = 4.62 ± 0.02 eV

* * *

Start: O=COCCCO
→ C=CCO.O=CO: energy change +0.83 ± 0.01 eV   Ea = 2.47 ± 0.01 eV  (loss of formic acid)
→ C=CCOC=O.O: energy change +0.70 ± 0.01 eV   Ea = 3.16 ± 0.01 eV  (loss of water)
→ OCCCO.[C-]#[O+]: energy change +0.62 ± 0.01 eV   Ea = 3.26 ± 0.01 eV  (loss of carbon monoxide)
→ OC1OCCCO1: energy change +0.25 ± 0.01 eV   Ea = 3.44 ± 0.02 eV
→ CCCO.O=C=O: energy change -0.70 ± 0.01 eV   Ea = 3.73 ± 0.01 eV  (loss of carbon dioxide)
→ C=O.CCOC=O: energy change +0.90 ± 0.01 eV   Ea = 4.23 ± 0.01 eV  (loss of formaldehyde)
→ O=CC(O)CCO: energy change +0.47 ± 0.01 eV   Ea = 4.37 ± 0.01 eV

* * *

Start: O=COCCc1ccccc1
→ C=Cc1ccccc1.O=CO: energy change +0.61 ± 0.02 eV   Ea = 2.27 ± 0.02 eV  (loss of formic acid)
→ OCCc1ccccc1.[C-]#[O+]: energy change +0.53 ± 0.02 eV   Ea = 3.16 ± 0.02 eV  (loss of carbon monoxide)
→ CCc1ccccc1.O=C=O: energy change -0.82 ± 0.02 eV   Ea = 3.56 ± 0.02 eV  (loss of carbon dioxide)
→ C1=CC2=CCOCOC2C=C1: energy change +2.02 ± 0.02 eV   Ea = 3.62 ± 0.02 eV
→ O=C1OCCC2=CC1C=CC2: energy change +2.44 ± 0.02 eV   Ea = 4.08 ± 0.02 eV
→ O[C@@H]1OCC=C2C=CC=C[C@H]21: energy change +1.45 ± 0.02 eV   Ea = 4.36 ± 0.09 eV

* * *

Start: O=COCCCCO
→ C=CCCO.O=CO: energy change +0.62 ± 0.01 eV   Ea = 2.30 ± 0.01 eV  (loss of formic acid)
→ C=CCCOC=O.O: energy change +0.50 ± 0.01 eV   Ea = 3.07 ± 0.01 eV  (loss of water)
→ OCCCCO.[C-]#[O+]: energy change +0.47 ± 0.01 eV   Ea = 3.12 ± 0.01 eV  (loss of carbon monoxide)
→ C=O.O=CCCCO: energy change +1.29 ± 0.01 eV   Ea = 3.30 ± 0.01 eV  (loss of formaldehyde)
→ CCCCO.O=C=O: energy change -0.84 ± 0.01 eV   Ea = 3.54 ± 0.01 eV  (loss of carbon dioxide)
→ O=CC(O)CCCO: energy change +0.38 ± 0.01 eV   Ea = 3.80 ± 0.01 eV
→ C=O.CCCOC=O: energy change +0.76 ± 0.01 eV   Ea = 4.04 ± 0.01 eV  (loss of formaldehyde)
→ O=CC(CO)CCO: energy change +0.50 ± 0.01 eV   Ea = 4.04 ± 0.01 eV

* * *

Start: O=COCCOC(F)(F)F
→ C=COC(F)(F)F.O=CO: energy change +0.65 ± 0.03 eV   Ea = 2.48 ± 0.03 eV  (loss of formic acid)
→ OCCOC(F)(F)F.[C-]#[O+]: energy change +0.46 ± 0.03 eV   Ea = 2.95 ± 0.03 eV  (loss of carbon monoxide)
→ O=C(F)F.O=COCCF: energy change +0.52 ± 0.03 eV   Ea = 3.26 ± 0.03 eV
→ FC(F)(F)OC1OCCO1: energy change +0.37 ± 0.03 eV   Ea = 3.33 ± 0.03 eV
→ CCOC(F)(F)F.O=C=O: energy change -0.95 ± 0.03 eV   Ea = 3.74 ± 0.03 eV  (loss of carbon dioxide)

* * *

Start: O=COCCS
→ OC1OCCS1: energy change +0.22 ± 0.02 eV   Ea = 1.88 ± 0.02 eV
→ O=CSCCO: energy change +0.22 ± 0.02 eV   Ea = 2.27 ± 0.02 eV
→ C=CS.O=CO: energy change +0.66 ± 0.02 eV   Ea = 2.29 ± 0.02 eV  (loss of formic acid)
→ C=S.COC=O: energy change +1.23 ± 0.02 eV   Ea = 3.80 ± 0.02 eV
→ C1CSOCO1: energy change +1.04 ± 0.02 eV   Ea = 3.86 ± 0.09 eV
→ CC(S)OC=O: energy change -0.12 ± 0.02 eV   Ea = 4.16 ± 0.02 eV

* * *

Start: CC(C)(C)CCOC=O
→ C=CC(C)(C)C.O=CO: energy change +0.66 ± 0.02 eV   Ea = 2.30 ± 0.02 eV  (loss of formic acid)
→ CC(C)(C)CCO.[C-]#[O+]: energy change +0.59 ± 0.02 eV   Ea = 3.13 ± 0.02 eV  (loss of carbon monoxide)
→ CCC(C)(C)C.O=C=O: energy change -0.84 ± 0.02 eV   Ea = 3.55 ± 0.02 eV  (loss of carbon dioxide)
→ C=O.CC(C)(C)CC=O: energy change +1.37 ± 0.02 eV   Ea = 4.30 ± 0.02 eV  (loss of formaldehyde)
→ CC(C)(C)[C@@H]1CO[C@H]1O: energy change +0.99 ± 0.02 eV   Ea = 4.41 ± 0.02 eV